Addition, calculated (electronic energies, gas phase; relative to separate molecules; closed-shell steps only; machine-learned potential)

(barrier, reaction energy; kcal/mol)
CCCN(O)S.N=C/C(N)=C\Cl>>CCCN(S)O[C@@H](Cl)[C@@H](N)C=N  61 ± 1  -15 ± 1
C#CCO.C[C@@H]1O[C@@H]1F>>C=C(CO)[C@]1(F)O[C@H]1C  80 ± 2  -43 ± 1
CN1SC1=O.S=C=C1NS1>>CN1SC1(O)C(=S)C1=NS1  21 ± 1  -28 ± 1
CCCC1CS1.CS/C(C)=C/F>>CS[C@@H](C)[C@H](F)[C@@H](C)C[C@H]1CS1  87 ± 1  -24 ± 1
C/C(N)=N\CS.NC(S)C=S>>C/C(N)=N\C[SH+]C([S-])C(N)S  14 ± 1  +12 ± 1
C/C=C(\C)N=N.FC1=C(Cl)S1>>C/C(=N\[NH-])[C@@H](C)[C@@]1(F)[S+]=C1Cl  13 ± 2  -17 ± 2
C=C(Cl)C(C)Br.C=C/N=C(/C)F>>C=CN(C(=C)F)[C@@](C)(Cl)[C@H](C)Br  46 ± 1  -6 ± 1
C=C(O)N(C)O.C=CC(=C)Br>>C=C(Br)C(C)OC(=C)N(C)O  51 ± 1  -13 ± 1
C=C(C)CCCl.N#CCOC#N>>C[C@@H](CCCl)C[C@@H](C#N)OC#N  73 ± 1  -26 ± 1
C1N=C1N1NS1.C1SN=C2SC12>>C1SN(C2(N3NS3)CN2)C2=C1S2  49 ± 1  -3 ± 1
F[C@@]12B[C@@H]1C2.NC(=O)C=O>>N[C@H](C=O)OB1[C@@H]2C[C@]12F  18 ± 1  -26 ± 1
CN1CCC1F.CNC#CC=S>>CNC(=C=CS)[C@@H]1CN(C)[C@@H]1F  61 ± 1  -25 ± 1